Computed reactions and barriers (gas phase, electronic energies; products apart; from a machine-learned potential, ±1.8 kJ/mol)

C[CH:1](N=[O:3])[BH:2]N → C/[CH:1]=N/[O:3][BH:2]N ([1,3] shift of a group): broken C1–B2; formed B2–O3; barrier 90 kJ/mol, reaction energy -172 kJ/mol

NB[CH:2]([CH3:1])[N:3]=O → NB[CH:2]=[CH2:1].O=[NH:3] (fragmentation): broken C1–H4, C2–N3; formed N3–H4; barrier 206 kJ/mol, reaction energy 121 kJ/mol

C[CH:1](BN)N=[O:2] → C/[C:1](BN)=N/[OH:2] ([1,3] hydrogen shift): broken C1–H3; formed O2–H3; barrier 207 kJ/mol, reaction energy -70 kJ/mol